C=C=O with 21 partners: lowest calculated barriers found (gas phase, electronic energies; relative to separate molecules)

| partner | products | barrier (kJ/mol) | reaction energy (kJ/mol) |
|---|---|---|---|
| methanethiol | CSC(C)=O | 137 ± 2 | -149 ± 2 |
| phenol | CC(=O)Oc1ccccc1 | 150 ± 2 | -143 ± 2 |
| pyridine | O=C1C[C@H]2C=C[C@@H]1C=N2 | 164 ± 3 | -34 ± 3 |
| methylenetrimethylphosphorane | C=C1CP(C)(C)(C)O1 | -1 ± 2 | -143 ± 2 |
| hydroxylamine | C=C(O)NO | 103 ± 2 | -63 ± 1 |
| vinyl alcohol | C=C(O)CC=O | 56 ± 1 | -103 ± 1 |
| methyl azide | C=C1ON=NN1C | 79 ± 2 | -12 ± 2 |
| methyl hydroperoxide | C=C(O)OOC | 143 ± 1 | -58 ± 1 |
| ethanol | CCOC(C)=O | 149 ± 1 | -173 ± 1 |
| hydrogen chloride | CC(=O)Cl | 79 ± 1 | -118 ± 1 |
| furan | C=C1O[C@H]2C=C[C@@H]1O2 | 97 ± 1 | 18 ± 1 |
| methylborane | C=COBC | 27 ± 2 | -235 ± 1 |
| 1-methoxybutadiene | C=C1CC=CC(OC)O1 | 75 ± 2 | -110 ± 2 |
| silane | O=CC[SiH3] | 131 ± 1 | -124 ± 1 |
| hydrogen bromide | CC(=O)Br | 58 ± 1 | -123 ± 2 |
| 1,3-butadiene | C=CC1CC(=O)C1 | 91 ± 2 | -90 ± 1 |
| ozone | O=C1COOO1 | 41 ± 1 | -280 ± 1 |
| water | C=C(O)O | 156 ± 1 | -44 ± 1 |
| methylamine | C=C(O)NC | 83 ± 2 | -76 ± 1 |
| diazomethane | C=C1N=NCO1 | 83 ± 2 | -109 ± 2 |
| nitric acid | CC(=O)O[N+](=O)[O-] | 46 ± 2 | -120 ± 2 |